Calculated reactions (gas phase, electronic energies; relative to separate molecules; from a machine-learned potential)

C=C/C=C\OC.N=CC[SiH3]

| product | barrier (kJ/mol) |
|---|---|
| CO[C@@H]1C=CCN[C@H]1C[SiH3] | 119 ± 3 |
| C/C=C\C(OC)[SiH2]CC=N | 175 ± 3 |
| CO/C=C\CCN/C=C/[SiH3] | 176 ± 3 |
| COC/C=C\CC(=N)C[SiH3] | 182 ± 9 |
| C/C=C\C(OC)C(=N)C[SiH3] | 201 ± 3 |